Calculated relative energies of isomers, kJ/mol (electronic energies, gas phase; best shapes found; ±2 kJ/mol)

C/C=C(/F)C(C)=S  0
C=C/C(F)=C(\C)S  2
CC1(S)CC=C1F  47

---

CC(=O)C(=S)C=O  0
C=C(O)C(=S)C=O  8
C/C(O)=C1\SC1=O  32
C=C1OC(O)C1=S  74
C/C([O-])=C1/C2O[S+]12  85
C=C1OC1(S)C=O  125